Computed reactions and their energies (gas phase, no zero-point energy; products apart; closed-shell steps only; ±2 kJ/mol)

reaction, reaction energy (kJ/mol)
CC1(C)OC1C(=N)N -> CC(C)C(=O)C(=N)N | -84
CC1(C)OC1C(=N)N -> C=C(C)C(O)C(=N)N | -24
CC1(C)OC1C(=N)N -> CC1(C)OC1=C(N)N | +96
CC1(C)OC1C(=N)N -> CC1(C)OC1C#N.N | +59
C=C=C(Cl)C#N -> N#CC#CCCl | -12
C=C=C(Cl)C#N -> C=C=C=C=NCl | +206
C=C=C(Cl)C#N -> N#CC1=C(Cl)C1 | +67
C=C=C(Cl)C#N -> C#CC(Cl)=C=N | +106
N#CC(=O)C(Cl)CS -> C=S.N#C/C(O)=C\Cl | +148
N#CC(=O)C(Cl)CS -> N#C[C@@]1(O)SC[C@H]1Cl | +16
N#CC(=O)C(Cl)CS -> N#CC(=O)C(S)CCl | +1
N#CC(=O)C(Cl)CS -> N#C/C([O-])=C(\Cl)C[SH2+] | +202
N#CC(=O)C(Cl)CS -> N=C1SCC(Cl)C1=O | -32
N#CC(=O)C(Cl)CS -> C#N.O=C1SCC1Cl | +30
N#CC(=O)C(Cl)CS -> C=C(Cl)C(=O)C#N.S | +80
N#CC(=O)C(Cl)CS -> [O-]C1=C=[NH+]SCC1Cl | +173
N#CC(=O)C(Cl)CS -> Cl.N#CC(=O)/C=C/S | +42
N#CC(=O)C(Cl)CS -> N#C/C(O)=C(\Cl)CS | +22
C[C@@H](CO)[C@H](O)SN -> CC(C=O)CO.NS | +69
C[C@@H](CO)[C@H](O)SN -> C/C(=C\SN)CO.O | +57
C[C@@H](CO)[C@H](O)SN -> C/C(=C/O)CO.NS | +98
C[C@@H](CO)[C@H](O)SN -> C=C(C)C(O)SN.O | +49
C[C@@H](CO)[C@H](O)SN -> CCCO.NSC=O | +44
C[C@@H](CO)[C@H](O)SN -> C=O.CCC(O)SN | +82